Calculated reactions, lowest barriers found (gas phase, electronic energies; products apart; from a machine-learned potential)

product, reaction energy, barrier (kJ/mol)

# C=CCC(N)C(=O)N=O
C=CC/C(N)=C(/[O-])[NH+]=O	-24 ± 9	172 ± 9
C=CC.N=CC(=O)N=O	101 ± 9	207 ± 9
N[C@@H]1C=CC[C@@]1(O)N=O	-68 ± 9	251 ± 9
N[C@@H]1C[C@H]2COC1=NO2	151 ± 9	271 ± 9
# C=C(N)[Si](C)(CC)C(=C)O
C=C([O-])[Si](C)(CC)C(C)=[NH2+]	135 ± 3	136 ± 3
C=C(N)[Si](C)(CC)C(C)=O	-28 ± 3	257 ± 9
C=C(O)[Si](C)(CC)C(C)=N	-14 ± 3	275 ± 3
CC[Si@@]1(C)C(=O)CC[C@@H]1N	-44 ± 3	311 ± 3
CC[Si@@]1(C)C(=O)CC[C@H]1N	-44 ± 3	312 ± 3
C#C[Si](C)(CC)C(=C)N.O	84 ± 3	325 ± 3
C=C1OC[C@@H](N)[Si@@]1(C)CC	11 ± 3	356 ± 3